Isomers by computed energy, kcal/mol (gas phase, no zero-point energy; best shapes found)

| isomer | energy |
|---|---|
| C=C=C(CC=N)C(=O)S | 0.0 |
| C=C=C(NC=C)C(=O)S | 4.4 ± 0.6 |
| C=C=C=C(S)ONC=C | 75.1 ± 0.6 |
| C=C=CC(=[SH+])O[N-]C=C | 85.8 ± 2.1 |

---

| isomer | energy |
|---|---|
| CC(C)(C)C(C#N)[SiH2]F | 0.0 |
| CC(C)=C/C(C)=N/[SiH2]F | 0.9 ± 0.6 |
| CC1(C)C=C(N[SiH2]F)C1 | 7.4 ± 0.6 |
| CC(C)(C)C=C=N[SiH2]F | 7.8 ± 0.6 |
| CC1(C)CC1/C=N/[SiH2]F | 11.0 ± 0.6 |
| CC(C)(C)/C=C/N=[SiH]\F | 26.4 ± 0.6 |
| CC(C)(C)CC#[N+][SiH-]F | 30.3 ± 0.6 |

---

| isomer | energy |
|---|---|
| C/C(N)=C1\CCCS1 | 0.0 |
| C=C(N)C(=C)SCC | 19.6 ± 0.6 |
| C=C(N)[C-](C)/[S+]=C/C | 49.4 ± 0.6 |

---

| isomer | energy |
|---|---|
| C=N[C@@H](C)[C@H](C)N | 0.0 |
| C=NCCC(C)N | 3.1 ± 0.5 |
| C[C@H](N)[C@@H]1CN1C | 14.4 ± 0.5 |
| CC([NH3+])[C-]1CN1C | 81.6 ± 0.5 |

---

| isomer | energy |
|---|---|
| CC1CCC(O)=CS1 | 0.0 |
| CCC(C)SC=C=O | 14.0 ± 0.6 |
| C=C(O)CCC(C)=S | 15.2 ± 0.6 |
| C/C=C/C/C(O)=C\S | 19.9 ± 0.6 |
| C/C=C\CC(O)C=S | 23.7 ± 0.6 |
| C=CCCC(O)C=S | 24.9 ± 0.6 |

---

| isomer | energy |
|---|---|
| C=CC(Cl)C(=O)Cl | 0.0 |
| C=CC(=O)C(Cl)Cl | 6.3 ± 0.5 |
| C=CC(Cl)(Cl)C=O | 12.2 ± 0.5 |
| C=C[C@]1(Cl)O[C@H]1Cl | 27.5 ± 0.5 |
| ClC/C=C1/OC1Cl | 35.9 ± 0.5 |
| C=C[C-](Cl)/[O+]=C\Cl | 67.9 ± 2.1 |

---

| isomer | energy |
|---|---|
| CC1(C)N=COC1F | 0.0 |
| C/C(=N/C=O)C(C)F | 9.6 ± 0.6 |
| CC(C)(C=O)/N=C\F | 15.6 ± 0.6 |
| [C-]#[N+]C(C)(C)C(O)F | 17.8 ± 0.6 |
| CC1(C)N[C]OC1F | 28.4 ± 0.6 |

---

| isomer | energy |
|---|---|
| CC1(C)CNCCN1 | 0.0 |
| CC(C)C/N=C/CN | 8.0 ± 0.6 |
| C=C(C)CNCCN | 16.1 ± 0.6 |
| CC1(C)CN1CCN | 24.2 ± 0.6 |

---

| isomer | energy |
|---|---|
| C=C(C)C1=CCCCCO1 | 0.0 |
| CC(C)=C1OC[C@H]2CC[C@@H]12 | 5.6 ± 0.4 |
| CC1=C2OCCCCC2C1 | 5.7 ± 0.4 |
| C=CCC/C=C(\O)C(=C)C | 9.4 ± 0.4 |

---

| isomer | energy |
|---|---|
| C=C=C=C=CCC(C)SC | 0.0 |
| CC#CC1=C[C@H]1[C@H](C)SC | 8.7 ± 0.7 |
| CC=C=C1C=C1C(C)SC | 17.5 ± 0.7 |
| [CH2-][S+]1C(C)C2CC21C#CC | 30.5 ± 0.7 |